Computed reactions, easiest found (gas phase, electronic energies; products apart; closed-shell steps only; from a machine-learned potential)

# C=C(C)N(CN)C(=O)Cl
  C=C(C)/N=C(/O)Cl.C=N   ΔE 147 ± 3 kJ/mol, activation energy 153 ± 3 kJ/mol
  C=C(C)NC(=O)Cl.C=N   ΔE 71 ± 3 kJ/mol, activation energy 200 ± 3 kJ/mol
  C=C=C.NC/N=C(/O)Cl   ΔE 209 ± 3 kJ/mol, activation energy 307 ± 3 kJ/mol

# CN[C@@H]1CC[C@H](N)[C@@H]1S
  CN.N[C@H]1CC=C[C@H]1S   ΔE 74 ± 3 kJ/mol, activation energy 276 ± 3 kJ/mol
  CN[C@@H]1CC=C[C@@H]1S.N   ΔE 61 ± 3 kJ/mol, activation energy 286 ± 3 kJ/mol
  CNC(C=S)CCCN   ΔE 72 ± 3 kJ/mol, activation energy 291 ± 3 kJ/mol
  CNCCCC(N)C=S   ΔE 71 ± 3 kJ/mol, activation energy 305 ± 3 kJ/mol
  CNC(CS)CCC=N   ΔE 52 ± 3 kJ/mol, activation energy 408 ± 3 kJ/mol
  CC[C@H](N)[C@H](S)/C=N\C   ΔE 52 ± 3 kJ/mol, activation energy 435 ± 3 kJ/mol

# C=C(C)C1(C=O)ONC1=S
  C=C(C)C1(C=O)S/C1=[NH+]/[O-]   ΔE 41 ± 3 kJ/mol, activation energy 124 ± 9 kJ/mol
  C=C(C)C1(C=O)ON=C1S   ΔE 0 ± 3 kJ/mol, activation energy 161 ± 3 kJ/mol
  C=C(C)/C(=C/O)ON=C=S   ΔE 4 ± 3 kJ/mol, activation energy 161 ± 3 kJ/mol
  CC(C)=C(C=O)ON=C=S   ΔE -23 ± 3 kJ/mol, activation energy 222 ± 3 kJ/mol
  C=C(C)[C@@]1(C=O)ON2S[C@H]21   ΔE 73 ± 3 kJ/mol, activation energy 235 ± 3 kJ/mol

# CCC(=O)C#CC(C)(C)CC
  C=C.CCC(C)(C)C=C=C=O   ΔE 143 ± 2 kJ/mol, activation energy 239 ± 2 kJ/mol
  CCC(C)(C)/C=C1\C(=O)C1C   ΔE 81 ± 2 kJ/mol, activation energy 340 ± 9 kJ/mol
  C#CC(=O)CC.C=C(C)CC   ΔE 121 ± 2 kJ/mol, activation energy 413 ± 2 kJ/mol